Computed reactions, easiest found (electronic energies, gas phase; reactants and products apart; ±0.03 eV)

reaction, reaction energy, barrier (eV)
N=C/C=C/CN.O=C/N=C1\CS1 >> N=C[C@H]1OC=N[C@@]2(CS2)[C@@H]1CN  -1.43  1.12
N#C[C@H]1CCC[C@@H]1P(N)N >> N.N#C[C@H]1CCC[C@@H]1P=N  1.60  2.13
N#C[C@H]1CCC[C@@H]1P(N)N >> N=C1NP(N)[C@H]2CCC[C@H]12  0.10  3.16